Calculated start, saddle point and product (gas phase, no zero-point energy; from a machine-learned potential, ±0.5 kcal/mol)

ClN1[C@H]2C[C@]21Cl → ClC1(Cl)CC=N1

9
reactant, positions in Å
Cl 0.945 -1.369 1.734
N 0.986 -0.840 -0.007
C -0.295 -0.582 -0.625
C -0.796 0.534 0.246
C 0.605 0.514 -0.257
Cl 1.559 1.671 -1.066
H -0.622 -1.033 -1.544
H -1.458 1.253 -0.219
H -0.966 0.322 1.295

9
transition state, 16 kcal/mol above the reactant
Cl 1.031 -0.993 2.099
N 0.920 -0.788 -0.373
C -0.397 -0.720 -0.681
C -0.767 0.513 0.092
C 0.679 0.535 -0.259
Cl 1.690 1.758 -0.765
H -0.905 -1.347 -1.399
H -1.444 1.255 -0.313
H -0.848 0.256 1.156

9
product, -52 kcal/mol relative to the reactant
Cl 1.483 0.034 1.774
N 0.823 -0.875 -0.672
C -0.466 -0.871 -0.713
C -0.753 0.345 0.121
C 0.796 0.337 0.182
Cl 1.589 1.711 -0.577
H -1.084 -1.593 -1.230
H -1.178 1.198 -0.402
H -1.250 0.181 1.072

Changing bonds at start, saddle and product (Å; atoms numbered as listed): Cl1-N2 1.82, 2.48, 2.69; C3-C5 1.47, 1.71, 1.96; Cl1-C5 2.76, 2.83, 1.76